[R]CC(=O)SC with formic acid (addition): calculated barriers against R (electronic energies, gas phase; relative to separate molecules; lowest routes found; from a machine-learned potential, ±0.8 kcal/mol)

R = trifluoromethyl: CSC(=O)CC(F)(F)F.O=CO → CSC(O)(CC(F)(F)F)OC=O

barrier, reaction energy (kcal/mol)
R = acetamido, 14.4, 1.8
R = hydroxy, 14.7, 3.7
R = H, 15.7, 2.3
R = formyl, 16.8, 1.6
R = methyl, 16.9, 2.4
R = trifluoromethoxy, 16.9, 2.7
R = trifluoromethyl, 16.9, 3.1
R = fluoro, 17.0, 2.4
R = mercapto, 17.3, 2.6
R = allyl, 17.5, 2.6
R = tert-butyl, 17.6, 6.4
R = fluoromethyl, 17.7, 2.7
R = carboxy, 18.6, 3.1
R = cyclobutyl, 19.0, 2.9
R = dimethylphosphino, 19.2, 6.3